Computed activation energies (electronic energies, gas phase; relative to separate molecules; closed-shell steps only; from a machine-learned potential, ±0.7 kcal/mol)

{"reactant": "CC1C=CN=N1.C[C@H]1C=C[C@@H]1Br", "reactions_kcal_mol": [{"product": "C[C@@H]1[C@@H](Br)[C@H]2[C@@H]1[C@H]1C=NN2[C@@H]1C", "barrier": 22.6, "type": "[4+2] cycloaddition"}, {"product": "C[C@@H]1[C@@H](Br)[C@@H]2[C@@H]3C=NN([C@H]12)[C@@H]3C", "barrier": 23.2, "type": "[4+2] cycloaddition"}]}

* * *

{"reactant": "CC[C@]1(N)OP[C@@H](C)O1", "reactions_kcal_mol": [{"product": "CCC(=N)OC(C)PO", "barrier": 32.4}, {"product": "C/C=C(\\N)OC(C)PO", "barrier": 36.4}, {"product": "CCC(=N)OPC(C)O", "barrier": 44.9}, {"product": "C/C=C(\\N)OPC(C)O", "barrier": 51.4}, {"product": "C/C=P/OC(N)(O)CC", "barrier": 64.3}, {"product": "C=CPOC(N)(O)CC", "barrier": 69.0}]}

* * *

{"reactant": "CCCC(=O)/N=C\\c1ccncc1", "reactions_kcal_mol": [{"product": "CCC/C(O)=N/C1C2=C1C=NC=C2", "barrier": 69.2}]}

* * *

{"reactant": "c1ccc(-c2ccco2)cc1.c1ccoc1", "reactions_kcal_mol": [{"product": "C1=C[C@H]2[C@@H]3C=C[C@@H](O3)[C@@]2(c2ccccc2)O1", "barrier": 32.6, "type": "[4+2] cycloaddition"}, {"product": "C1=CC(c2ccco2)(c2ccco2)C=CC1", "barrier": 63.7, "type": "addition"}]}